Computed reactant, transition state and product (gas phase, no zero-point energy; ±0.5 kcal/mol)

CN1[C@H](O)[C@H]1F → CNC(F)C=O

Start (Å)
C -0.237 0.358 1.530
N -0.308 0.508 0.083
C 0.737 -0.048 -0.742
O 1.241 0.746 -1.758
C -0.613 -0.639 -0.733
F -0.750 -1.842 -0.102
H -1.241 0.414 1.941
H 0.214 -0.585 1.838
H 0.348 1.183 1.930
H 1.512 -0.635 -0.264
H 0.673 1.520 -1.806
H -1.349 -0.520 -1.516

Saddle point (Å), 44 kcal/mol above the start
C -0.717 0.743 1.445
N 0.054 0.594 0.231
C 1.078 -0.515 -1.211
O 1.405 0.590 -1.776
C -0.182 -0.602 -0.439
F -0.026 -1.781 0.361
H -1.791 0.641 1.236
H -0.459 -0.014 2.187
H -0.529 1.724 1.872
H 1.758 -1.352 -1.320
H 0.792 1.217 -1.254
H -1.153 -0.785 -0.929

Product (Å), -21 kcal/mol from the start
C -0.981 0.851 1.235
N 0.004 0.703 0.179
C 1.210 -0.611 -1.443
O 1.987 0.288 -1.629
C 0.070 -0.534 -0.440
F 0.358 -1.620 0.445
H -1.966 0.601 0.840
H -0.787 0.214 2.099
H -1.002 1.889 1.556
H 1.307 -1.581 -1.953
H 0.918 1.068 0.403
H -0.888 -0.803 -0.888

Changing bonds at start, saddle and product (Å; atoms numbered as listed): N2–C3 1.44, 2.09, 2.41; O4–H11 0.96, 1.02, 2.42; N2–H11 2.36, 1.77, 1.01